Calculated reaction energies (gas phase, electronic energies; products apart; closed-shell steps only; from a machine-learned potential, ±0.5 kcal/mol)

Reactions of O=C1N=NC12CN2
- N#N.O=C=C1CN1: reaction energy -34 kcal/mol

* * *

Reactions of C=CC(C)C1(OC)CN(C)C1
- C=CC(C)C(=C)OC.C=NC: reaction energy 10 kcal/mol
- C=CC(C)C1=CN(C)C1.CO: reaction energy 22 kcal/mol
- C=CC(C)/C(CN(C)C)=[O+]\[CH2-]: reaction energy 43 kcal/mol
- C=CC(C)C1CN(C)C1.C=O: reaction energy 12 kcal/mol

* * *

Reactions of OCC(CS)CBr
- Br.C=C(CO)CS: reaction energy 20 kcal/mol
- C=C(CS)CBr.O: reaction energy 10 kcal/mol
- C=C(CO)CBr.S: reaction energy 20 kcal/mol
- CC(S)(CO)CBr: reaction energy -2 kcal/mol
- C=O.SCCCBr: reaction energy 19 kcal/mol
- OCC(S)CCBr: reaction energy 1 kcal/mol
- OC(CBr)CCS: reaction energy -2 kcal/mol
- OC(CS)CCBr: reaction energy -3 kcal/mol